Loss of methanethiol, calculated (electronic energies, gas phase; products apart; closed-shell steps only; ±0.6 kcal/mol)

barrier, reaction energy in kcal/mol
- CSC1CCC(=O)N1 → CS.O=C1CC=CN1: 59.3, 22.9
- CCC1(CS)OCCO1 → CC=C1OCCO1.CS: 90.3, 24.6
- CS[C@]1(N)C[C@@]1(C)F → CC1(F)CC1=N.CS: 65.5, 34.3
- CC[C@H](C)[C@@](C)(C[SiH3])SC → C=C(C[SiH3])C(C)CC.CS: 59.6, 20.4
- C=C(CC)C(C)(OC[SiH3])SC → C=C(CC)C(=C)OC[SiH3].CS: 59.1, 19.8
- CSC(=N)C1(C)COCO1 → CC1(C#N)COCO1.CS: 64.1, 15.0
- COC(O)(CS)SC → CO/C(O)=C/S.CS: 47.8, 19.4
- CSC(C)(O)C(=N)O → CC(=O)C(=N)O.CS: 50.6, 6.8
- CSC1CCC(=O)N1 → CS.O=C1CCC=N1: 63.7, 28.2
- COC(O)(CS)SC → COC(=O)CS.CS: 37.4, -1.9